[R]CC(=O)CCC#C ([1,3] hydrogen shift): computed barriers against R (gas phase, electronic energies; closed-shell steps only; lowest routes found; machine-learned potential)

R = methylthio: C#CCCC(=O)CSC → C#CC/C=C(\O)CSC

barrier, kcal/mol
C#CCCC(=O)CSC → C#CC/C=C(\O)CSC: 73.6 ± 0.7
C#CCCC(C)=O → C#CC/C=C(\C)O: 68.9 ± 0.3
C#CCCC(=O)Cc1ccncc1 → C#CC/C=C(\O)Cc1ccncc1: 72.1 ± 0.9
C#CCCC(=O)CC(C)=O → C#CC/C=C(\O)CC(C)=O: 73.2 ± 0.4
C#CCCC(=O)CC(C)(C)C → C#CC/C=C(\O)CC(C)(C)C: 74.2 ± 0.5
C#CCCC(=O)COC → C#CC/C=C(\O)COC: 74.3 ± 0.4